Easiest reactions found, calculated (electronic energies, gas phase; products apart; machine-learned potential, ±0.5 kcal/mol)

**NC(=C=O)C1CO1**
* NC1=CCOC1=O, ΔE -58.0 kcal/mol; Ea = 27.7 kcal/mol
* N/C(C=O)=C/C=O, ΔE -38.1 kcal/mol; Ea = 34.3 kcal/mol
* NC1=COCC1=O, ΔE -39.8 kcal/mol; Ea = 42.8 kcal/mol
* NC#COCC=O, ΔE +19.2 kcal/mol; Ea = 71.7 kcal/mol
* N=CC1CO1.[C-]#[O+], ΔE -8.1 kcal/mol; Ea = 75.0 kcal/mol